Computed reactions and their energies (electronic energies, gas phase; reactants and products apart; closed-shell steps only)

**CS[Si](C)(O)P.O=NCC1CS1**
  CS[Si](C)(O)P[NH+]([O-])CC1CS1   ΔE -5.8 ± 0.8 kcal/mol


**C[C@@H]1C(=S)NC[C@@H]1C**
  C[C@@H]1C(S)=NC[C@@H]1C   ΔE +11.6 ± 0.6 kcal/mol
  CC1=C(S)NCC1C   ΔE +18.5 ± 0.6 kcal/mol
  C=CCN/C(S)=C/C   ΔE +39.1 ± 0.6 kcal/mol
  CC1=C([S-])[NH2+]CC1C   ΔE +31.0 ± 0.6 kcal/mol
  C=C(C)C(C)C(=N)S   ΔE +25.1 ± 0.6 kcal/mol
  C[C@H](C=S)[C@@H](C)C=N   ΔE +31.0 ± 0.6 kcal/mol


**C[C@@H]1[C@@H]2C=CO[C@@]1(S)OC2**
  C[C@H]1C(=S)OC=C[C@@H]1CO   ΔE +2.7 ± 0.7 kcal/mol
  C[C@H]1C(=S)OC[C@H]1/C=C\O   ΔE -0.7 ± 0.7 kcal/mol
  C=CC1(S)OCC=CCO1   ΔE +23.8 ± 0.7 kcal/mol
  CCC1C=COC(=S)OC1   ΔE +10.0 ± 0.7 kcal/mol
  CC1=C2OC=CC1CO2.S   ΔE +76.3 ± 0.7 kcal/mol


**ClCC1=CCN1.OC1=NCCC1**
  O[C@@]1([C@@]2(CCl)CCN2)CCC=N1   ΔE -24.2 ± 0.8 kcal/mol
  OC1=CCCN1[C@@H]1CN[C@H]1CCl   ΔE -6.3 ± 0.8 kcal/mol
  ClC[C@@H]1NC[C@H]1OC1=NCCC1   ΔE -19.9 ± 0.8 kcal/mol


**C=C(/C=C/OC)C(O)Br**
  Br.C=C(C=O)/C=C/OC   ΔE +9.0 ± 0.7 kcal/mol
  C=C=CCOC.O=CBr   ΔE +31.0 ± 0.6 kcal/mol


**C/C=N\C1=C(C)C(Br)O1**
  C/C=N\C(=O)/C(C)=C/Br   ΔE -29.0 ± 0.6 kcal/mol
  C/C=N\[C]C(C)(Br)C=O   ΔE +8.8 ± 0.6 kcal/mol
  CC1=CO/C1=N\C(C)Br   ΔE +0.8 ± 0.6 kcal/mol


**C=C1N=C(C)[SiH2]N1**
  Cc1nc(C)[siH][nH]1   ΔE +7.0 ± 0.5 kcal/mol
  C=C1[N-]C(C)[SiH]=[NH+]1   ΔE +51.7 ± 2.1 kcal/mol
  C=C(/N=C/C)[NH+]=[SiH-]   ΔE +33.2 ± 0.5 kcal/mol
  C=C1N[SiH2]C(=C)N1   ΔE +4.6 ± 0.5 kcal/mol
  CC1=N[SiH2]C(C)=N1   ΔE +0.8 ± 0.5 kcal/mol
  C=C1N=C(C)N[SiH2]1   ΔE -5.7 ± 0.5 kcal/mol
  C#C/N=C(/C)[SiH2]N   ΔE +36.6 ± 0.5 kcal/mol
  C=C=N[SiH2]C(C)=N   ΔE +23.8 ± 0.5 kcal/mol


**C=C(S)C(C)(Cl)CCC**
  C=C(S)/C(C)=C\CC.Cl   ΔE +17.8 ± 0.6 kcal/mol
  C=C(S)C(=C)CCC.Cl   ΔE +18.5 ± 0.6 kcal/mol
  C=C(S)/C(C)=C/CC.Cl   ΔE +18.2 ± 0.6 kcal/mol
  CCCC(C)(Cl)C(C)=S   ΔE -3.1 ± 0.6 kcal/mol
  C=C(Cl)C(C)(S)CCC   ΔE +3.5 ± 0.6 kcal/mol
  CCC[C@@](C)(Cl)[C@H]1CS1   ΔE -2.5 ± 0.6 kcal/mol
  C[C@@H]1C[C@](C)(Cl)[C@@]1(C)S   ΔE -1.3 ± 0.6 kcal/mol
  C[C@@H]1C[C@H](S)[C@](C)(Cl)C1   ΔE -17.6 ± 0.6 kcal/mol
  C[C@@]1(S)CCC[C@@]1(C)Cl   ΔE -16.5 ± 0.6 kcal/mol


**C=C1NC(SN)C1=O**
  CC1=C([O-])C([S+]=N)N1   ΔE +34.0 ± 2.1 kcal/mol
  C=CNC1SNC1=O   ΔE -9.8 ± 0.6 kcal/mol
  C=C1N2[C@@H](SN)[C@@]12O   ΔE +40.5 ± 0.6 kcal/mol


**CC(N)CO/C(F)=C/N**
  CC(N)/C=[O+]/[C-](F)CN   ΔE +50.9 ± 0.7 kcal/mol
  CCC=N.N/C=C(/O)F   ΔE +11.6 ± 0.6 kcal/mol


**CCC=C=C(C)CC(C)CN**
  C=C(C)CC(C)=C=CCC.N   ΔE +11.8 ± 0.8 kcal/mol
  C=N.CCC=C=C(C)CCC   ΔE +22.1 ± 0.8 kcal/mol


**CCN(S)CF**
  CC/N=C\F.S   ΔE +3.6 ± 0.4 kcal/mol
  C=C.FCNS   ΔE +21.9 ± 0.4 kcal/mol
  C=NS.CCF   ΔE +20.1 ± 0.4 kcal/mol